Isomers by computed energy, kJ/mol (electronic energies, gas phase; best shapes found; ±3 kJ/mol)

O=C(O)Nc1ccc(Cl)cc1  0
OC(O)=Nc1ccc(Cl)cc1  76
O=C(O)/N=C1/C=CC(Cl)=CC1  140
O=C(O)/N=C1\C=CC(Cl)=CC1  144
O[C@@H]1N=C2C=CC(Cl)=C[C@@H]2O1  219